Computed reactions and their energies (electronic energies, gas phase; products apart; ±2 kJ/mol)

# CNC1CON2CP12
1. C=[N+]1OCC(NC)[P-]1; energy change +41 kJ/mol
2. C=N/P=C\NC.C=O; energy change -74 kJ/mol
3. CNC1CON=CP1; energy change -34 kJ/mol
4. CNC(CO)P1C=N1; energy change -98 kJ/mol
5. C/N=C/P1CN1OC; energy change +45 kJ/mol